Computed reactions, easiest found (gas phase, electronic energies; products apart; machine-learned potential)

product, barrier, reaction energy (kcal/mol)

CC1C2=C1N(N)SCC2
C/C=C1\[C]N(N)SCC1	15.1 ± 0.6	-16.8 ± 0.6
CC1C(CC[S-])=C1N=[NH2+]	26.7 ± 2.1	25.6 ± 2.1
C=C1/C(=N/N)C1C.C=S	26.9 ± 0.7	15.2 ± 0.7